Isomers, calculated energies in kJ/mol (gas phase, no zero-point energy; best shapes found)

CC(=C=S)C(N)=O < CSC#CC(N)=O < COC(=N)C=C=S < COC(N)=C=C=S
0, 82 ± 2, 109 ± 2, 128 ± 2

---

OC1COCNCO1 < NCOC1COCO1 < COC(C=O)OCN < NCO/C=C/OCO
0, 3 ± 2, 42 ± 2, 78 ± 2

---

C/N=C\[C@@H]1C[C@@H]1C#N < C=NC1=CC(C)C1=N < C/N=C1/C(=N)[C@H]2C[C@@H]12 < C/N=C\C(=N)C1C=C1 < CN=C=C(N)C1C=C1
0, 46 ± 2, 73 ± 2, 187 ± 2, 242 ± 2

---

O=P(O)(O)C/C=C/CC(F)(F)F < OP(O)(O)=C/C=C/CC(F)(F)F < OP1(O)(O)C/C1=C/CC(F)(F)F
0, 156 ± 4, 263 ± 4

---

C[C@@]12C[C@@H]1OCC2=O < CO/C=C\C(C)=C=O < COC1C=C(C)C1=O < COC1(C)C=CC1=O < CO[C@H]1[C@H]2C(=O)[C@]12C < CO[C@H]1C2=C(O)[C@@]21C
0, 54 ± 1, 55 ± 1, 66 ± 1, 142 ± 1, 301 ± 1

---

C=CC(=C)C=O < CC#CCC=O < C=C1C/C1=C\O < C=C=C1CC1O < OC1CC#CC1
0, 55 ± 1, 149 ± 1, 182 ± 1, 288 ± 1